Lowest calculated barriers found (gas phase, electronic energies; reactants and products apart; closed-shell steps only; machine-learned potential)

From C=C=C(NC=O)SC=C
→ O=CNC#CCCC=S: barrier 112 ± 3 kJ/mol   reaction energy 0 ± 3 kJ/mol  ([3,3] sigmatropic shift)
→ C=C=C(/N=C/O)SC=C: barrier 186 ± 3 kJ/mol   reaction energy +34 ± 3 kJ/mol  ([1,3] hydrogen shift)
→ C=C=C1N=CO[S+]1[CH-]C: barrier 205 ± 3 kJ/mol   reaction energy +124 ± 3 kJ/mol
→ C=C=S.CC#CNC=O: barrier 208 ± 3 kJ/mol   reaction energy +97 ± 3 kJ/mol
From CCC(=C=C1CCS1)SC
→ C/C=C(\C#CCCS)SC: barrier 200 ± 3 kJ/mol   reaction energy +7 ± 3 kJ/mol
→ C=C.CCC(=C=C=S)SC: barrier 269 ± 9 kJ/mol   reaction energy +82 ± 3 kJ/mol  (retro-[2+2] cycloaddition)
→ CC/C(=C/C1=CCS1)SC: barrier 331 ± 3 kJ/mol   reaction energy -43 ± 3 kJ/mol  ([1,3] hydrogen shift)
From C1NC[SiH2]1.C[NH+]1N[BH-]1C=O
→ C[NH+]1N[BH-]1CO[SiH]1CNC1: barrier 119 ± 3 kJ/mol   reaction energy -182 ± 3 kJ/mol  (addition)
From C=C(CBO)COC
→ C=C(C)CBO.C=O: barrier 194 ± 2 kJ/mol   reaction energy +41 ± 2 kJ/mol  (loss of formaldehyde)
→ C.C=C1COB(O)C1: barrier 282 ± 2 kJ/mol   reaction energy -180 ± 2 kJ/mol  (loss of methane)
→ COCC1CBOC1: barrier 325 ± 2 kJ/mol   reaction energy -14 ± 2 kJ/mol
From CC(S)C1(F)CC1
→ CC(S)=C1CC1.F: barrier 290 ± 2 kJ/mol   reaction energy +85 ± 2 kJ/mol  (loss of hydrogen fluoride)
→ C=CC1(F)CC1.S: barrier 291 ± 2 kJ/mol   reaction energy +93 ± 2 kJ/mol  (loss of hydrogen sulfide)
→ C=C(CF)C(C)S: barrier 293 ± 9 kJ/mol   reaction energy -20 ± 2 kJ/mol
→ C/C=C(/F)C(C)S: barrier 300 ± 2 kJ/mol   reaction energy -33 ± 2 kJ/mol
→ CC/C(F)=C(\C)S: barrier 322 ± 9 kJ/mol   reaction energy -43 ± 2 kJ/mol
→ CC(S)C1=CC1.F: barrier 332 ± 2 kJ/mol   reaction energy +157 ± 2 kJ/mol  (loss of hydrogen fluoride)
→ FC1(CCS)CC1: barrier 383 ± 2 kJ/mol   reaction energy +5 ± 2 kJ/mol
From C/N=C1\OC[C@@H]2N[C@H]12
→ C=C/[NH+]=C/C([O-])=N/C: barrier 240 ± 2 kJ/mol   reaction energy +36 ± 2 kJ/mol
→ C/N=C1/CN=CCO1: barrier 284 ± 2 kJ/mol   reaction energy -34 ± 2 kJ/mol
→ C/N=C1\OC=CC1N: barrier 314 ± 2 kJ/mol   reaction energy -49 ± 2 kJ/mol
→ C=NC1=CC(N)CO1: barrier 371 ± 2 kJ/mol   reaction energy -16 ± 2 kJ/mol
→ CNC1=CNC=CO1: barrier 393 ± 3 kJ/mol   reaction energy +12 ± 2 kJ/mol
→ C/N=C(\OC)C1C=N1: barrier 418 ± 3 kJ/mol   reaction energy +127 ± 2 kJ/mol
From S=C1OCCCC=C1Cl
→ C=CC/C=C(/Cl)C(=O)S: barrier 205 ± 3 kJ/mol   reaction energy -1 ± 3 kJ/mol
→ O=CCCCC(Cl)=C=S: barrier 216 ± 3 kJ/mol   reaction energy +39 ± 3 kJ/mol
→ OCC/C=C\C(Cl)=C=S: barrier 216 ± 3 kJ/mol   reaction energy +87 ± 3 kJ/mol
→ ClC1=C2OCCCC1S2: barrier 244 ± 3 kJ/mol   reaction energy +147 ± 3 kJ/mol  (ring closure (ring of 4))
→ O=C1SCCCC=C1Cl: barrier 246 ± 3 kJ/mol   reaction energy -55 ± 3 kJ/mol  ([1,3] shift of a group)
→ SC1=C(Cl)C=CCCO1: barrier 272 ± 3 kJ/mol   reaction energy +8 ± 3 kJ/mol  ([1,5] hydrogen shift)
→ C=COC(=S)C(Cl)C=C: barrier 273 ± 3 kJ/mol   reaction energy +58 ± 3 kJ/mol
→ C=CC/C=C(/Cl)C(O)=S: barrier 287 ± 3 kJ/mol   reaction energy +17 ± 3 kJ/mol
→ S[C@@]12OCC[C@@H]1C=C2Cl: barrier 296 ± 3 kJ/mol   reaction energy +42 ± 3 kJ/mol
From CSC1(O)SN=NC1=O
→ CSC(O)=S.N#N.[C-]#[O+]: barrier 35 ± 3 kJ/mol   reaction energy -215 ± 3 kJ/mol
→ C=S.Oc1nnsc1O: barrier 158 ± 3 kJ/mol   reaction energy +75 ± 3 kJ/mol
→ CSC(=O)C(=O)NN=S: barrier 190 ± 3 kJ/mol   reaction energy +10 ± 3 kJ/mol